Computed reactions, easiest found (gas phase, no zero-point energy; products apart; machine-learned potential)

product, reaction energy, barrier (kJ/mol)

Reactions of CCOC1(CC)CCSCS1
C/C=C(\CCSCS)OCC	68 ± 3	226 ± 3
[CH2-][S+]1SCCC1(CC)OCC	164 ± 3	310 ± 9  ([1,2] shift of a group)
C=C.CCO.[C]1CCSCS1	366 ± 3	428 ± 3
C=CSCS.CC[C]OCC	353 ± 3	434 ± 3
CC.CCOC1=CCSCS1	91 ± 3	502 ± 3  (loss of ethane)